Loss of hydrogen cyanide, calculated (gas phase, electronic energies; products apart; closed-shell steps only)

(barrier, reaction energy; kcal/mol)
O=C1N=COC1(F)Br | C#N.O=C(F)C(=O)Br | 46.9 ± 0.6 | +8.7 ± 0.6
CSCSC(C)SC=N | C#N.CSCSC(C)S | 67.5 ± 0.6 | +11.6 ± 0.6
C=NOC(C)(O)C(=O)C=N | C#N.CC(O)(O)C(=O)C=N | 57.0 ± 0.7 | -25.1 ± 0.7
C=NC1N=C1CC | C#N.CCC1C=N1 | 54.4 ± 0.5 | +11.5 ± 0.5
C=C(/C(=C\F)N=O)C(O)C=N | C#N.CC(=C\O)/C(=C\F)N=O | 45.1 ± 0.8 | +4.5 ± 0.8
CN[C@@H](F)[C@@H](C)C=N | C#N.CCC(F)NC | 106.1 ± 0.6 | +8.7 ± 0.6
CCC(C)(C)C(NC=N)PC | C#N.CCC(C)(C)C(N)PC | 68.8 ± 0.8 | +19.7 ± 0.8
C=NC1N=C1CC | C#N.CCC1=CN1 | 61.6 ± 0.6 | +40.8 ± 0.5
C=NC(C#CN=S)CO | C#N.OCC=C=CN=S | 38.1 ± 2.1 | -1.9 ± 2.1
CCOC#C[C@@H](C=N)[C@@H](C)N | C#N.CCOC=C=CC(C)N | 41.1 ± 0.8 | +3.5 ± 0.8
CNC(C)(S)C#N | C#N.CNC(C)=S | 42.3 ± 0.5 | +3.9 ± 0.5
C=NOC(=O)C(=C)C | C#N.C=C(C)C(=O)O | 34.0 ± 0.6 | -33.5 ± 0.6